Isomers, calculated energies in kJ/mol (gas phase, no zero-point energy; best shapes found; from a machine-learned potential, ±2 kJ/mol)

NC1NNCNN1 < N/C=N\NCNN < N/C=N/NCNN < C=NNC(N)NN < N=CNNCNN < [NH3+]C1[N-]NCNN1
0, 2, 13, 30, 31, 233